[R]C(=O)CCC(=O)S: calculated barriers for 6 substituents R (gas phase, no zero-point energy; closed-shell steps only; lowest routes found; ±0.6 kcal/mol)

R = amino: NC(=O)CCC(=O)S → NC1(O)CC=C(S)O1

| R | barrier (kcal/mol) | reaction energy (kcal/mol) |
|---|---|---|
| amino | 42.5 | 27.4 |
| silyl | 44.6 | 13.7 |
| H | 48.7 | 12.4 |
| aminomethyl | 49.5 | 14.5 |
| cyanomethyl | 50.2 | 14.8 |
| fluoro | 58.7 | 19.5 |